Isomers by computed energy, kcal/mol (gas phase, no zero-point energy; best shapes found; ±0.6 kcal/mol)

C=C[C@@]12OC[C@]1(CCC)S2 < C=C=C1OCC1(S)CCC < CC#COCC(=S)CCC
0.0, 15.8, 19.3

NCC(Cl)(Br)C(=O)F < NCC(F)(Br)C(=O)Cl < NCC(=O)C(F)(Cl)Br < NC[C@@]1(Br)O[C@]1(F)Cl
0.0, 4.4, 15.0, 29.6

CC1=C(C)C(SCS)CO1 < CC(=O)/C(C)=C(\C)SCS < C=C(SCS)/C(C)=C(/C)O
0.0, 0.3, 8.2

C=C1CCC(F)CC1=C < FC1CCC2=C(CC2)C1 < C=C1CCC1C/C=C\F
0.0, 8.7, 31.1

C=C(C)C(=N)NC < C=C(C)/C(N)=N\C < C=NC(N)=C(C)C
0.0, 3.5, 10.2

C[C@@H]1C[C@@H](O)[C@H](CC(=O)O)O1 < C=CC[C@@H](O)[C@@H](O)CC(=O)O < C=CC[C@@H](O)[C@@H](O)C=C(O)O
0.0, 9.0, 34.5

C=C[C@@H]1CSC(=S)[C@H]1C < C=CC1CSC(S)=C1C < C=C/C(C)=C(\C)C(=S)S < [CH2-]C1=C(S)[S+]2CCC1C2 < C=CC1C[SH+]C([S-])=C1C < C=C[C-]1C[SH+]C(S)=C1C
0.0, 8.6, 17.8, 40.7, 43.2, 54.4

CC1(C)NCN=C1O < C=C1NCNC1(C)O < C=NC(C)(O)C(C)=N
0.0, 14.1, 15.3

C[Si@@H]1C[C@@H](O)C(=N)O1 < N=C1OC[SiH2]CC1O < C[SiH2]COC(=N)C=O < N#CC(O)C[SiH2]CO < N[C@@]12OC[SiH2]C[C@H]1O2
0.0, 47.0, 54.6, 55.0, 92.4

C=C(OC)[SiH2]Cl < CO[C@@H]1C[Si@@H]1Cl < CO/C(C)=[SiH]\Cl < COC(=[SiH2])CCl
0.0, 19.0, 27.5, 62.4